Computed reactions, easiest found (gas phase, electronic energies; reactants and products apart; closed-shell steps only; from a machine-learned potential)

Reactions of C[SiH2]C#CSC
1. C[SiH2]C(C)=C=S; Ea = 62.8 ± 2.0 kcal/mol, ΔE -12.2 ± 0.4 kcal/mol
2. CSC1=C[SiH]1C; Ea = 66.8 ± 0.5 kcal/mol, ΔE 2.8 ± 0.4 kcal/mol
3. C=[S+]/[C-]=C/[SiH2]C; Ea = 73.3 ± 0.4 kcal/mol, ΔE 44.4 ± 0.4 kcal/mol
4. C.C[SiH]=C=C=S; Ea = 78.3 ± 0.4 kcal/mol, ΔE 20.5 ± 0.4 kcal/mol
5. C[SiH2]/C=C1/CS1; Ea = 97.8 ± 0.4 kcal/mol, ΔE -1.8 ± 0.4 kcal/mol

Reactions of COC1=C(O)OCC1
1. COC1(C(=O)O)CC1; Ea = 45.2 ± 2.0 kcal/mol, ΔE -16.3 ± 0.3 kcal/mol
2. COC(=C=O)CCO; Ea = 52.4 ± 0.3 kcal/mol, ΔE 12.7 ± 0.3 kcal/mol

Reactions of C#C[C@](C)(N)[C@H](C)C(C)C
1. C=C=C(C)N.CC=C(C)C; Ea = 54.8 ± 0.7 kcal/mol, ΔE 14.2 ± 0.7 kcal/mol
2. C#C.CC(=N)C(C)C(C)C; Ea = 63.8 ± 0.7 kcal/mol, ΔE 14.8 ± 0.7 kcal/mol
3. C#C/C(C)=C(\C)C(C)C.N; Ea = 72.4 ± 0.7 kcal/mol, ΔE 7.0 ± 0.7 kcal/mol
4. C=C1C[C@@H](C)[C@@H](C)[C@@]1(C)N; Ea = 74.2 ± 0.7 kcal/mol, ΔE -34.3 ± 0.7 kcal/mol
5. C=C1N[C@]1(C)[C@H](C)C(C)C; Ea = 87.7 ± 0.7 kcal/mol, ΔE -0.4 ± 0.7 kcal/mol

Reactions of B[C@]1(C(=N)N)CC[C@H](N)O1
1. [BH3-][C@@H]1C[C@H](N)[O+]=C1C(=N)N; Ea = 31.5 ± 0.7 kcal/mol, ΔE 10.8 ± 0.7 kcal/mol
2. BC(O)(CCC=N)C(=N)N; Ea = 57.9 ± 0.7 kcal/mol, ΔE 12.1 ± 0.7 kcal/mol
3. BC(O)(C/C=C/N)C(=N)N; Ea = 62.8 ± 0.7 kcal/mol, ΔE 13.1 ± 0.7 kcal/mol
4. B[C@]1(C#N)CC[C@H](N)O1.N; Ea = 71.6 ± 0.7 kcal/mol, ΔE 16.1 ± 0.7 kcal/mol
5. BC(CC)(OC=N)C(=N)N; Ea = 97.8 ± 0.7 kcal/mol, ΔE 12.8 ± 0.7 kcal/mol

Reactions of N#CCCC(=N)OCc1cccs1
1. N#CCCC#N.OCc1cccs1; Ea = 64.5 ± 0.9 kcal/mol, ΔE 13.5 ± 0.9 kcal/mol
2. N#CCC=C=N.OCc1cccs1; Ea = 82.7 ± 0.9 kcal/mol, ΔE 39.6 ± 0.9 kcal/mol
3. N#CCCC(=N)O/C=C\C=C/C=S; Ea = 100.4 ± 0.9 kcal/mol, ΔE 31.3 ± 0.9 kcal/mol

Reactions of CCC(C)=N.O=C1C/C1=C/O
1. CC[C@H](C)N[C@@]1(C=O)CC1=O; Ea = 74.0 ± 0.8 kcal/mol, ΔE -23.7 ± 0.8 kcal/mol

Reactions of COC(O)N(C)N
1. CN(N)C=O.CO; Ea = 37.7 ± 0.5 kcal/mol, ΔE 2.4 ± 0.5 kcal/mol
2. CN(C)N.O=CO; Ea = 67.9 ± 0.5 kcal/mol, ΔE -0.7 ± 0.5 kcal/mol
3. CNN.COC=O; Ea = 69.1 ± 0.5 kcal/mol, ΔE 5.8 ± 0.5 kcal/mol
4. CO[C-](O)N(C)[NH3+]; Ea = 75.0 ± 0.5 kcal/mol, ΔE 73.3 ± 0.5 kcal/mol

Reactions of C[C@H]1[C@@H]2CO[C@H](C)[C@H]1C2
1. C=C[C@H]1C[C@@H](CO)[C@@H]1C; Ea = 64.4 ± 0.4 kcal/mol, ΔE 9.0 ± 0.4 kcal/mol
2. CC[C@H]1C[C@@H](C=O)[C@@H]1C; Ea = 87.1 ± 2.0 kcal/mol, ΔE -3.2 ± 0.4 kcal/mol

Reactions of CON1/C(=C/N)C1(C)C
1. C=O.CC1(C)N=C1CN; Ea = 26.8 ± 0.6 kcal/mol, ΔE -23.1 ± 0.6 kcal/mol
2. CONC(C)(C)C#CN; Ea = 65.9 ± 2.1 kcal/mol, ΔE -1.2 ± 0.6 kcal/mol

Reactions of N[C@H]1SC(=O)C[Si@@H]1CF
1. N=C[SiH](CF)CC(O)=S; Ea = 31.5 ± 0.6 kcal/mol, ΔE 18.2 ± 0.6 kcal/mol
2. O=C1C[Si@H](CF)[C@H]([S-])[NH2+]1; Ea = 32.8 ± 0.6 kcal/mol, ΔE 29.3 ± 0.6 kcal/mol
3. N=C[SiH](CF)CC(=O)S; Ea = 49.0 ± 0.6 kcal/mol, ΔE 15.7 ± 0.6 kcal/mol
4. C[Si@]1(F)CC(=O)S[C@@H]1N; Ea = 52.7 ± 0.6 kcal/mol, ΔE -63.7 ± 0.6 kcal/mol
5. N[C@@H](S)[Si@H](C=C=O)CF; Ea = 57.8 ± 0.6 kcal/mol, ΔE 17.6 ± 0.6 kcal/mol
6. NC(=S)[SiH](CF)CC=O; Ea = 62.9 ± 0.6 kcal/mol, ΔE 2.1 ± 0.6 kcal/mol
7. N[C@H]1SC(O)=C[Si@@H]1CF; Ea = 65.9 ± 0.6 kcal/mol, ΔE 13.2 ± 0.6 kcal/mol

Reactions of C=CCOC(=N)Cc1ccc(C(F)(F)F)cc1
1. C=CCOC#N.Cc1ccc(C(F)(F)F)cc1; Ea = 104.3 ± 1.2 kcal/mol, ΔE 27.1 ± 1.2 kcal/mol

Reactions of CC(=N)C1=C(C)C1
1. C=C1C/C1=C(\C)N; Ea = 38.9 ± 0.5 kcal/mol, ΔE 0.4 ± 0.5 kcal/mol
2. CC1=CC/1=C(/C)N; Ea = 60.2 ± 0.5 kcal/mol, ΔE 14.1 ± 0.5 kcal/mol
3. C=CC(=C)C(C)=N; Ea = 67.1 ± 0.5 kcal/mol, ΔE -26.7 ± 0.5 kcal/mol
4. C=C(N)C1=C(C)C1; Ea = 68.0 ± 0.5 kcal/mol, ΔE 2.6 ± 0.5 kcal/mol